Lowest calculated barriers found (gas phase, electronic energies; reactants and products apart; closed-shell steps only; from a machine-learned potential)

C#CC1=CN1.C=CCC1NS1
* C#C[C@@]1([C@@H](C)C[C@H]2NS2)C=N1, barrier 70 ± 3 kJ/mol; ΔE = -244 ± 3 kJ/mol

CSN1OC(=O)CC1=O
* C=[S+]/N=C(\[O-])CC(=O)O, barrier 149 ± 3 kJ/mol; ΔE = -57 ± 3 kJ/mol
* C=S.O=C1CC(O)=NO1, barrier 189 ± 3 kJ/mol; ΔE = 89 ± 3 kJ/mol
* CSN(O)C(=O)C=C=O, barrier 291 ± 3 kJ/mol; ΔE = 93 ± 3 kJ/mol
* CSn1oc(=O)cc1O, barrier 301 ± 3 kJ/mol; ΔE = 35 ± 3 kJ/mol
* CSn1oc(O)cc1=O, barrier 310 ± 3 kJ/mol; ΔE = 49 ± 3 kJ/mol

FPC1=NSS1
* F[PH]#CN=S=S, barrier 161 ± 2 kJ/mol; ΔE = 108 ± 2 kJ/mol
* F/P=C(/S)N=S, barrier 175 ± 9 kJ/mol; ΔE = 86 ± 9 kJ/mol

C=COC(=S)C(=O)C(=C)N
* C=COC1=C(O)C(=N)CS1, barrier 191 ± 9 kJ/mol; ΔE = -21 ± 3 kJ/mol
* C=COC(=S)C1(O)CC1=N, barrier 196 ± 3 kJ/mol; ΔE = 121 ± 3 kJ/mol
* C=C(N)C(=C=S)OCC=O, barrier 225 ± 3 kJ/mol; ΔE = 93 ± 3 kJ/mol
* C=COC1(S)CC(=N)C1=O, barrier 266 ± 3 kJ/mol; ΔE = 70 ± 3 kJ/mol
* C=COC1SCC(=N)C1=O, barrier 312 ± 3 kJ/mol; ΔE = -20 ± 3 kJ/mol

CC[C@@]1(C)N[C@]1(C)C(C)(C)Br
* C=C(CC)C(C)(N)C(C)(C)Br, barrier 279 ± 3 kJ/mol; ΔE = -45 ± 3 kJ/mol
* C/C=C(\C)C(C)(N)C(C)(C)Br, barrier 288 ± 3 kJ/mol; ΔE = -36 ± 3 kJ/mol
* C.CCC1=NC1(C)C(C)(C)Br, barrier 411 ± 3 kJ/mol; ΔE = 61 ± 3 kJ/mol
* C.CCC1(C)N=C1C(C)(C)Br, barrier 427 ± 3 kJ/mol; ΔE = 72 ± 3 kJ/mol
* C=C1NC1(C)C(C)(C)Br.CC, barrier 505 ± 3 kJ/mol; ΔE = 105 ± 3 kJ/mol

C=C=NC(N)S.O=C(Cl)P1CO1
* C=C(/N=C(/N)S)C(O)(Cl)P1CO1, barrier 149 ± 4 kJ/mol; ΔE = -152 ± 4 kJ/mol